Computed reactions, easiest found (electronic energies, gas phase; products apart, ions in contact; closed-shell steps only)

C=C(C)C(C)C(=C)/C=C/C
- C=C(/C=C/C)[C@@]1(C)C[C@H]1C: energy change 5 ± 1 kcal/mol; Ea = 72 ± 2 kcal/mol
CC1=NC2(C=NC1)CC2
- CCc1cncc(C)n1: energy change -33 ± 1 kcal/mol; Ea = 43 ± 1 kcal/mol
- C[C@@H]1C=N[C@@H]2N1C21CC1: energy change 29 ± 1 kcal/mol; Ea = 58 ± 1 kcal/mol
- C=CC1C=NCC(C)=N1: energy change 0 ± 1 kcal/mol; Ea = 58 ± 1 kcal/mol
- C=NC=C1CC1.CC#N: energy change 39 ± 1 kcal/mol; Ea = 65 ± 1 kcal/mol  (retro-[4+2] cycloaddition)
- C#N.C=C(C)N=C1CC1: energy change 44 ± 1 kcal/mol; Ea = 68 ± 1 kcal/mol  (retro-[4+2] cycloaddition)
- C=C1CN=CC2(CC2)N1: energy change 12 ± 1 kcal/mol; Ea = 70 ± 1 kcal/mol  ([1,3] hydrogen shift)
- C=C1CNC2N1C21CC1: energy change 39 ± 1 kcal/mol; Ea = 83 ± 1 kcal/mol
C=CC1OCB1O
- C/C=C/OCB=O: energy change -16 ± 1 kcal/mol; Ea = 30 ± 1 kcal/mol
- OB1C=CCCO1: energy change -71 ± 1 kcal/mol; Ea = 31 ± 1 kcal/mol
- C=CC1COB1O: energy change -45 ± 1 kcal/mol; Ea = 35 ± 1 kcal/mol
- C=CCOCB=O: energy change -13 ± 1 kcal/mol; Ea = 57 ± 1 kcal/mol
- C=CC(B=O)OC: energy change -12 ± 1 kcal/mol; Ea = 58 ± 1 kcal/mol
- C=C=CB(O)CO: energy change -12 ± 1 kcal/mol; Ea = 70 ± 1 kcal/mol
NC1C=C(F)NCN1
- C=N.N=C(F)/C=C/N: energy change 18 ± 1 kcal/mol; Ea = 35 ± 1 kcal/mol  (retro-[4+2] cycloaddition)
- FC1=NCNC=C1.N: energy change 3 ± 1 kcal/mol; Ea = 39 ± 1 kcal/mol  (loss of ammonia)
- FC1=CC=NCN1.N: energy change 9 ± 1 kcal/mol; Ea = 53 ± 1 kcal/mol  (loss of ammonia)
- C=NC(N)CC(=N)F: energy change 3 ± 1 kcal/mol; Ea = 53 ± 1 kcal/mol
- NC1(F)C=CNCN1: energy change -10 ± 1 kcal/mol; Ea = 64 ± 1 kcal/mol  ([1,3] shift of a group)
- F.NC1C=C=NCN1: energy change 47 ± 1 kcal/mol; Ea = 77 ± 1 kcal/mol  (loss of hydrogen fluoride)
C[C@@H]1NC[C@H](Br)O1
- C/C=[NH+]\CC=O.[Br-]: energy change 28 ± 1 kcal/mol; Ea = 31 ± 1 kcal/mol  (loss of bromide)
- C[C@@H]1N[C@H](Br)CO1: energy change 3 ± 1 kcal/mol; Ea = 61 ± 1 kcal/mol
- C[C@@H]1N[C@H](CBr)O1: energy change 20 ± 1 kcal/mol; Ea = 85 ± 1 kcal/mol
- CC(O)N/C=C/Br: energy change 13 ± 1 kcal/mol; Ea = 94 ± 1 kcal/mol
- BrC1CNCCO1: energy change 6 ± 1 kcal/mol; Ea = 124 ± 1 kcal/mol
CN(C)C(Br)C1CC1
- Br.CN(C)C=C1CC1: energy change 35 ± 1 kcal/mol; Ea = 31 ± 1 kcal/mol  (loss of hydrogen bromide)
- C[N+]1(C)C=CCC1.[Br-]: energy change 7 ± 1 kcal/mol; Ea = 73 ± 1 kcal/mol  (loss of bromide)
- C/N=C\C1CC1.CBr: energy change 21 ± 1 kcal/mol; Ea = 74 ± 1 kcal/mol  (loss of bromomethane)